Computed barriers and reaction energies (gas phase, no zero-point energy; products apart; from a machine-learned potential, ±0.5 kcal/mol)

reactant: CC([O:3][B:1](C)[SH:2])=[O:4]
product: CC(=[O:3])[OH:4].C[B:1]=[S:2]
bonds: broken B1-O3, S2-H5; formed O4-H5
barrier: 27.3 kcal/mol
reaction energy: +31.0 kcal/mol

reactant: CB(S)[O:1][C:2](=O)[CH3:3]
product: CB(S)[OH:1].O=[C:2]=[CH2:3]
bonds: broken O1-C2, C3-H4; formed O1-H4
barrier: 67.1 kcal/mol
reaction energy: +31.4 kcal/mol

reactant: CB(S)OC([CH3:1])=[O:2]
product: CB(S)OC(=[CH2:1])[OH:2]
bonds: broken C1-H3; formed O2-H3
barrier: 75.1 kcal/mol
reaction energy: +23.2 kcal/mol